Calculated reactions, lowest barriers found (electronic energies, gas phase; products apart; closed-shell steps only)

Start: CC#CN1C=C=CCO1

| product | barrier (kcal/mol) | reaction energy (kcal/mol) |
|---|---|---|
| C#C/C=N/C#CC.C=O | 3.6 ± 0.7 | -38.2 ± 0.6 |

* * *

Start: O=C(O)OC1(O)CC1=O

| product | barrier (kcal/mol) | reaction energy (kcal/mol) |
|---|---|---|
| C=C(O)C(=O)OC(=O)O | 16.6 ± 0.4 | -36.9 ± 0.4 |
| C=C(OC(=O)O)C(=O)O | 22.5 ± 0.4 | -41.9 ± 0.4 |
| O=C(O)O.O=C1CC1=O | 24.8 ± 0.4 | 21.4 ± 0.4 |

* * *

Start: CC1C(=S)N=C=C1O

| product | barrier (kcal/mol) | reaction energy (kcal/mol) |
|---|---|---|
| CC1C(=O)C=NC1=S | 12.3 ± 2.1 | -69.8 ± 2.1 |

* * *

Start: C=CC(=O)C([SiH3])CCC

| product | barrier (kcal/mol) | reaction energy (kcal/mol) |
|---|---|---|
| C=C/C(O)=C(/[SiH3])CCC | 60.0 ± 0.6 | 8.1 ± 0.6 |

* * *

Start: COC(C)(O)[SiH2]C(C)C

| product | barrier (kcal/mol) | reaction energy (kcal/mol) |
|---|---|---|
| CC(=O)[SiH2]C(C)C.CO | 43.3 ± 0.6 | 10.7 ± 0.6 |
| CC(C)[SiH3].COC(C)=O | 75.6 ± 0.6 | -3.9 ± 0.6 |
| C.COC(=O)[SiH2]C(C)C | 78.2 ± 0.6 | -7.0 ± 0.6 |

* * *

Start: CCC/C(CC)=N\N

| product | barrier (kcal/mol) | reaction energy (kcal/mol) |
|---|---|---|
| C=C(CC)N=N.CC | 70.0 ± 0.6 | 26.5 ± 0.6 |
| CCC1=NC1CC.N | 77.4 ± 2.1 | 18.5 ± 0.6 |
| CCC.CCC#[N+][NH-] | 83.8 ± 0.6 | 45.1 ± 0.6 |